Calculated relative energies of isomers, kJ/mol (electronic energies, gas phase; best shapes found; from a machine-learned potential, ±3 kJ/mol)

Cc1nccnc1C(=S)CO  0
CC1=C2C(=S)CON2CC=N1  218
CC1=NCC[n+]2occ([S-])c21  219
C=C/N=C(/C)C1=NOCC1=S  236
C=C1N=CCN2OCC(S)=C12  243
CC1=C2C([S-])=CO[NH+]2CC=N1  374